Easiest reactions found, calculated (gas phase, no zero-point energy; ±3 kJ/mol)

{"reactant": "C[C@]1(F)CN[C@@H](O)O[C@@H]1Cl", "reactions_kj_mol": [{"product": "C[C@](F)(CNC=O)[C@H](O)Cl", "barrier": 157, "reaction_energy": -31}]}